Isomers, calculated energies in kJ/mol (electronic energies, gas phase; best shapes found; machine-learned potential)

C=CPC(Br)=C=N  0
Br[C@H]1[C]N[C@@H]2CP12  31 ± 2
Br[C@H]1[C]N[C@H]2P[C@@H]12  57 ± 2
CP/C=N/C#CBr  81 ± 2
CP/C=N\C#CBr  82 ± 2
PC/C=N/C#CBr  85 ± 2
BrC#CNC1CP1  112 ± 2

CC(C)=NCC(C)(N)O  0
C[C@H]1CO[C@](C)(N)CN1  5 ± 3
C=C(C)NCC(C)(N)O  21 ± 3
C=C(C)NCC([CH2-])([NH3+])O  335 ± 3

CC(C)(Cl)N=C=O  0
CC(CCl)N=C=O  11 ± 2
CC(C)=NC(=O)Cl  27 ± 2
CC(=O)/N=C(\C)Cl  39 ± 2

NC(=O)[C@H]1CC[C@H](C(F)(F)F)C1  0
N=C(O)[C@H]1CC[C@H](C(F)(F)F)C1  49 ± 4
N/C(O)=C1/CCC(C(F)(F)F)C1  93 ± 4
N/C(O)=C1\CCC(C(F)(F)F)C1  93 ± 4

CC(=O)[C@H]1CC[C@H](S(C)(=O)=O)C1  0
C/C(O)=C1/CCC(S(C)(=O)=O)C1  43 ± 4
C=S(=O)(O)C1CCC(C(C)=O)C1  197 ± 4
CC(=O)C1CCC(=S(C)(=O)O)C1  216 ± 4

C[C@H]1O[C@](C)(F)CN1C  0
CC1(F)CNCCCO1  16 ± 3
C=COC(C)(F)CNC  84 ± 3
C=COC(C)(CF)NC  119 ± 3

O[C@H]1OCNC[C@@H]1CF  0
C[C@]1(CF)NCO[C@H]1O  1 ± 3
C=C(CF)C(O)OCN  61 ± 3
NCO/C=C(/CO)CF  84 ± 3

CN1CC(=O)OC1(C)O  0
CN1OC(=O)CC1(C)O  138 ± 3
C/C(CC(=O)O)=[N+](\C)[O-]  147 ± 3
CN(O)C1(C)CC(=O)O1  197 ± 3

CN(C#CBr)CCSC=O  0
CN(C#CBr)CC(S)C=O  28 ± 3
CN(C#CBr)C[C@H]1S[C@@H]1O  50 ± 3

OC1BCN=N1  0
N=NCBC=O  43 ± 2
BC1(O)CN=N1  108 ± 2
[OH2+]C1[BH-]=CN=N1  188 ± 2